Calculated relative energies of isomers, eV (gas phase, no zero-point energy; best shapes found; ±0.02 eV)

Cc1ccc(CCN)cc1 < CC1=CC=C2CCNC2C1 < CC1=C[C@H]2NCC[C@@H]2C=C1 < C=C1C=CC(CCN)C=C1 < C[C@@H]1C=C[C@@]2(C=C1)C[C@H]2N < CC1=CCC(CCN)=C=C1
0.00, 0.96, 1.24, 1.31, 1.72, 3.28

C=C[C@H](C)[Si@H](O)CC < C[C@H]1CC[C@](C)(O)[SiH2]1 < C[C@H]1C[C@@H](O)[SiH2][C@H]1C < C[C@H]1O[C@@H](C)[C@H](C)[SiH2]1 < C=C[C@H](C)[SiH2][C@@H](C)O
0.00, 1.27, 1.42, 1.48, 2.04

C/C=C1\CSCS1 < C=C1CCSCS1 < C=CC1CSCS1 < C=CC(=C)SCS < SCSC1=CCC1 < C=C[C-](C)/[S+]=C/S
0.00, 0.01, 0.13, 0.81, 1.14, 2.03

CC#C[C@H]1C[C@H]1CC=O < CC1=C=CC/C=C\OC1 < CC1=C=CC/C=C/CO1 < CC#C[C@H]1C[C@H]1[C@@H]1CO1 < CC=C=CC/C=C1\CO1
0.00, 0.19, 0.80, 0.97, 1.16